Lowest calculated barriers found (gas phase, no zero-point energy; machine-learned potential, ±4 kJ/mol)

C#CC/C(O)=C/C(=O)CS(C)=O

| product | barrier (kJ/mol) | reaction energy (kJ/mol) | kind |
|---|---|---|---|
| C#CCC(=O)/C=C(\O)CS(C)=O | 16 | -1 | [1,5] hydrogen shift |
| C#CC/C(O)=C/C1(O)C[S+]([CH2-])O1 | 286 | 154 |  |
| C#CCC1(O)CC([O-])=C[S+](C)O1 | 406 | 99 |  |